Calculated reaction path (gas phase, electronic energies; from a machine-learned potential, ±0.6 kcal/mol)

C=C(SC)C(=C=S)CN → CSC1=C(CN)C(=S)C1 (ring closure (ring of 4))

18
reactant, positions in Å
C 2.37 -1.15 -0.51
C 1.35 -0.36 -0.14
S 1.63 0.95 1.01
C 0.25 0.71 2.15
C -0.01 -0.50 -0.71
C -0.52 -1.71 -0.82
S -1.16 -3.12 -0.94
C -0.82 0.69 -1.17
N -2.07 0.81 -0.41
H 2.25 -1.86 -1.31
H 3.33 -1.07 -0.03
H 0.35 -0.25 2.66
H -0.70 0.78 1.63
H 0.33 1.51 2.88
H -0.22 1.58 -0.97
H -0.97 0.62 -2.25
H -2.58 1.63 -0.72
H -2.66 0.01 -0.60

18
transition state, 21.8 kcal/mol above the reactant
C 2.14 -1.32 -0.59
C 1.36 -0.23 -0.16
S 1.88 0.85 1.09
C 0.36 1.20 2.00
C 0.08 -0.37 -0.74
C 0.09 -1.73 -0.90
S -0.63 -3.14 -0.97
C -1.02 0.59 -1.07
N -2.15 0.41 -0.16
H 2.27 -1.48 -1.65
H 2.88 -1.77 0.07
H 0.07 0.33 2.58
H -0.46 1.47 1.33
H 0.59 2.03 2.66
H -0.64 1.61 -0.98
H -1.29 0.44 -2.12
H -2.95 0.94 -0.49
H -2.43 -0.56 -0.16

18
product, -9.9 kcal/mol relative to the reactant
C 1.86 -1.50 -0.69
C 1.21 -0.25 -0.10
S 1.97 0.92 0.87
C 0.62 2.07 1.21
C -0.03 -0.53 -0.61
C 0.43 -1.76 -1.21
S -0.26 -2.95 -2.07
C -1.39 0.07 -0.56
N -1.96 -0.04 0.79
H 2.60 -1.32 -1.47
H 2.22 -2.24 0.02
H -0.27 1.51 1.49
H 0.42 2.69 0.34
H 0.95 2.69 2.03
H -1.36 1.13 -0.83
H -1.99 -0.44 -1.33
H -2.93 0.25 0.78
H -1.96 -1.02 1.07

Bond lengths, start to saddle to product (Å; atoms in order): C1–C6 2.96, 2.11, 1.54


C#CC/C(O)=C/C(=O)CC(F)(F)F → C#CCC(=O)/C=C(\O)CC(F)(F)F ([1,5] hydrogen shift)

20
reactant, positions in Å
C 1.25 1.86 -0.79
C 0.34 0.72 -1.19
O -0.10 0.70 -2.35
C 0.03 -0.30 -0.22
C -0.78 -1.33 -0.56
O -1.32 -1.46 -1.76
C 0.58 2.85 0.14
F 0.30 2.31 1.33
F -0.57 3.30 -0.37
F 1.37 3.91 0.35
C -1.18 -2.45 0.36
C -0.60 -2.37 1.70
C -0.12 -2.30 2.80
H 1.55 2.40 -1.69
H 2.14 1.49 -0.28
H 0.44 -0.24 0.78
H -1.01 -0.69 -2.29
H -0.89 -3.38 -0.12
H -2.27 -2.46 0.42
H 0.30 -2.24 3.77

20
transition state, 3.7 kcal/mol above the reactant
C 1.23 1.85 -0.81
C 0.34 0.68 -1.10
O -0.17 0.63 -2.28
C 0.07 -0.31 -0.15
C -0.78 -1.34 -0.55
O -1.27 -1.38 -1.73
C 0.56 2.88 0.07
F 0.31 2.41 1.30
F -0.60 3.29 -0.44
F 1.34 3.96 0.22
C -1.18 -2.48 0.35
C -0.62 -2.44 1.70
C -0.16 -2.39 2.81
H 1.49 2.34 -1.74
H 2.13 1.53 -0.29
H 0.48 -0.27 0.84
H -0.81 -0.38 -2.22
H -0.89 -3.41 -0.15
H -2.27 -2.49 0.40
H 0.25 -2.36 3.79

20
product, 0.5 kcal/mol relative to the reactant
C 1.16 1.84 -0.72
C 0.26 0.68 -1.04
O -0.33 0.78 -2.21
C 0.07 -0.36 -0.19
C -0.83 -1.42 -0.56
O -1.43 -1.43 -1.64
C 0.43 2.96 -0.01
F -0.01 2.58 1.20
F -0.62 3.40 -0.70
F 1.26 4.00 0.18
C -1.07 -2.59 0.39
C -0.43 -2.51 1.69
C 0.10 -2.43 2.77
H 1.57 2.25 -1.64
H 1.97 1.52 -0.06
H 0.58 -0.38 0.76
H -0.90 -0.03 -2.30
H -0.74 -3.49 -0.14
H -2.15 -2.68 0.50
H 0.57 -2.36 3.72

Changing bonds at start, saddle and product (Å; atoms numbered as listed): O6–H17 0.99, 1.21, 1.65; O3–H17 1.66, 1.19, 0.99


CO/C=C/C(C)(C)O → C=C(C)/C=C/OC.O (loss of water)

20
reactant, positions in Å
C -2.45 -1.87 -0.69
O -2.60 -0.50 -0.40
C -1.46 0.20 -0.20
C -0.21 -0.27 -0.22
C 1.02 0.57 0.01
C 0.73 2.03 0.28
C 1.85 -0.03 1.14
O 1.82 0.58 -1.19
H -3.45 -2.26 -0.84
H -1.85 -2.01 -1.59
H -1.97 -2.39 0.15
H -1.68 1.24 -0.01
H -0.02 -1.32 -0.40
H 0.18 2.48 -0.54
H 0.16 2.14 1.20
H 1.67 2.56 0.40
H 2.78 0.51 1.25
H 1.30 0.02 2.08
H 2.08 -1.08 0.94
H 1.97 -0.33 -1.45

20
transition state, 65.5 kcal/mol above the reactant
C -2.50 -2.03 -0.23
O -2.60 -0.63 -0.46
C -1.51 0.09 -0.19
C -0.29 -0.37 0.18
C 0.81 0.51 0.42
C 0.68 1.93 0.58
C 2.13 -0.12 0.72
O 1.32 1.22 -1.65
H -3.48 -2.44 -0.46
H -1.75 -2.48 -0.89
H -2.25 -2.23 0.81
H -1.69 1.14 -0.36
H -0.10 -1.43 0.24
H 0.95 2.11 -0.59
H -0.31 2.30 0.82
H 1.47 2.38 1.16
H 2.94 0.58 0.53
H 2.14 -0.40 1.77
H 2.29 -1.01 0.12
H 1.61 1.13 -2.57

20
product, 8.8 kcal/mol relative to the reactant
C -2.58 -2.05 0.11
O -2.58 -0.74 -0.43
C -1.46 -0.01 -0.20
C -0.36 -0.39 0.46
C 0.78 0.51 0.66
C 0.65 1.83 0.85
C 2.13 -0.15 0.63
O 1.59 1.35 -2.40
H -3.55 -2.47 -0.14
H -1.79 -2.65 -0.34
H -2.46 -2.02 1.19
H -1.55 0.97 -0.65
H -0.26 -1.40 0.83
H 1.23 1.52 -1.52
H -0.32 2.29 0.93
H 1.52 2.46 0.96
H 2.93 0.57 0.84
H 2.18 -0.94 1.38
H 2.32 -0.60 -0.34
H 1.46 2.17 -2.88

Changing bonds at start, saddle and product (Å; atoms numbered as listed): C5–O8 1.44, 2.25, 3.27; C6–H14 1.09, 1.22, 2.46; O8–H14 2.59, 1.43, 0.96